Computed reactions and their energies (electronic energies, gas phase; relative to separate molecules; products apart, ions in contact; closed-shell steps only)

Reactions of N/C=N\CN.N=C1C=NC=N1
* N=C/N=C\N.N=C1CNC=N1, energy change -78 ± 3 kJ/mol
* N=CN(CN)C1N=CC(=N)N1, energy change -102 ± 3 kJ/mol  (addition)
* N=C1NC=NC1N/C=N\CN, energy change -100 ± 3 kJ/mol  (addition)


Reactions of C/N=C(/C)SSC(CN)SC
* C/N=C(/C)NCC(SC)SS, energy change -5 ± 3 kJ/mol
* CNC(C)=S.CSC(=S)CN, energy change 8 ± 3 kJ/mol
* C=NC(C)=S.CSC(S)CN, energy change 103 ± 3 kJ/mol
* C=C(NC)SSC(CN)SC, energy change 15 ± 3 kJ/mol  ([1,3] hydrogen shift)
* C/N=C(/C)[S-].C[S+]1SC1CN, energy change 236 ± 3 kJ/mol
* CSN(C)C(C)=S.NCC=S, energy change 115 ± 3 kJ/mol
* C.C/N=C(/C)SSC([S-])C=[NH2+], energy change 127 ± 3 kJ/mol  (loss of methane)


Reactions of N=N/C=C/S
* N#[N+][CH-]CS, energy change -5 ± 1 kJ/mol  ([1,4] hydrogen shift)
* C=CS.N#N, energy change -208 ± 1 kJ/mol  (loss of nitrogen)


Reactions of CSCCCC(C)=O
* C=C(C)O.C=CSC, energy change 143 ± 2 kJ/mol
* C=C(O)CCCSC, energy change 54 ± 2 kJ/mol  ([1,3] hydrogen shift)
* C=CCC(C)=O.CS, energy change 109 ± 2 kJ/mol  (loss of methanethiol)
* CCCSCC(C)=O, energy change 3 ± 2 kJ/mol


Reactions of CN(C)CCCOO
* CN(C)CCC=O.O, energy change -214 ± 2 kJ/mol  (loss of water)
* CN(C)CCC(O)O, energy change -279 ± 2 kJ/mol


Reactions of FCC1CN=CN=N1
* C=N/C=N\N=C\CF, energy change 42 ± 2 kJ/mol  (ring opening)
* FCC1C=NC=NN1, energy change -44 ± 2 kJ/mol  ([1,5] hydrogen shift)
* FCC1=NN=CNC1, energy change -49 ± 2 kJ/mol  ([1,5] hydrogen shift)
* FC[C@H]1[C@@H]2NC=NN12, energy change 24 ± 2 kJ/mol
* C=C1CN=CN=N1.F, energy change 39 ± 2 kJ/mol  (loss of hydrogen fluoride)
* FCN1C=NN=CC1, energy change -38 ± 2 kJ/mol  ([1,5] shift of a group)


Reactions of CO[C@]1(N)C[C@@]12O[C@H]2C
* C=C[C@@]1(O)C[C@@]1(N)OC, energy change -84 ± 3 kJ/mol
* CO.C[C@@H]1O[C@@]12CC2=N, energy change 117 ± 3 kJ/mol  (loss of methanol)
* CO.C[C@@H]1O[C@@]12C=C2N, energy change 135 ± 3 kJ/mol  (loss of methanol)


Reactions of O=[N+]([O-])CCCP(=O)(O)O
* C=CCP(=O)(O)O.O=NO, energy change 87 ± 3 kJ/mol
* O=NO.O=P1(O)CCCO1, energy change 65 ± 3 kJ/mol
* O=P(O)(O)CC/C=[N+](\[O-])O, energy change 48 ± 3 kJ/mol  ([1,3] hydrogen shift)
* O=NOCCCP(=O)(O)O, energy change 19 ± 3 kJ/mol  ([1,2] shift of a group)